Calculated reaction path (gas phase, electronic energies; ±0.6 kcal/mol)

CC1=NCCP(C)C1=O → C=C1NCCP(C)C1=O ([1,3] hydrogen shift)

19
reactant, positions in Å
C -1.05 -0.45 2.63
C -0.25 -0.47 1.37
N 0.39 -1.53 1.05
C 1.18 -1.64 -0.17
C 0.75 -0.76 -1.34
P 0.91 0.99 -0.82
C -0.16 1.90 -2.00
C -0.29 0.81 0.56
O -1.06 1.69 0.88
H -0.92 -1.39 3.16
H -2.10 -0.28 2.41
H -0.73 0.38 3.27
H 1.14 -2.69 -0.46
H 2.22 -1.43 0.10
H 1.40 -0.95 -2.20
H -0.27 -0.99 -1.64
H 0.37 2.01 -2.94
H -1.11 1.38 -2.17
H -0.36 2.89 -1.59

19
transition state, 66.9 kcal/mol above the reactant
C -1.27 -0.56 2.41
C -0.32 -0.21 1.41
N 0.46 -1.28 1.23
C 1.11 -1.61 -0.04
C 0.65 -0.74 -1.20
P 1.01 1.02 -0.78
C -0.03 1.97 -1.94
C -0.12 1.07 0.68
O -0.65 2.10 1.07
H -0.27 -1.70 2.24
H -2.05 -1.22 2.03
H -1.62 0.17 3.13
H 0.89 -2.66 -0.24
H 2.19 -1.52 0.10
H 1.19 -1.01 -2.11
H -0.42 -0.88 -1.38
H 0.47 2.05 -2.90
H -1.01 1.51 -2.08
H -0.16 2.97 -1.53

19
product, 6.5 kcal/mol relative to the reactant
C -1.32 -0.46 2.44
C -0.42 -0.33 1.45
N 0.60 -1.25 1.18
C 0.84 -1.73 -0.19
C 0.53 -0.66 -1.22
P 1.02 1.01 -0.58
C 0.19 2.12 -1.78
C -0.35 0.95 0.68
O -1.13 1.86 0.85
H 0.65 -1.99 1.86
H -1.39 -1.37 3.03
H -1.97 0.37 2.67
H 0.25 -2.62 -0.40
H 1.90 -2.00 -0.25
H 1.07 -0.87 -2.14
H -0.54 -0.65 -1.46
H 0.77 2.14 -2.70
H -0.83 1.80 -1.99
H 0.17 3.12 -1.36

Bond lengths, start to saddle to product (Å; atoms in order): C1–H10 1.09, 1.53, 2.55; N3–H10 2.48, 1.31, 1.01


CN(CO)C(O)P → CNCO.O=CP

17
reactant, positions in Å
C 1.15 -1.30 0.25
N 0.62 -0.17 -0.48
C -0.45 -0.52 -1.39
O -1.52 -1.25 -0.81
C 0.39 1.00 0.33
O 0.32 2.15 -0.47
P -1.23 1.04 1.30
H 2.06 -1.00 0.77
H 1.41 -2.09 -0.46
H 0.45 -1.72 0.97
H -0.80 0.39 -1.86
H -0.03 -1.18 -2.15
H -2.12 -0.63 -0.39
H 1.22 1.06 1.03
H 1.07 2.11 -1.07
H -0.84 0.09 2.27
H -0.91 2.15 2.10

17
transition state, 38.0 kcal/mol above the reactant
C 1.44 -1.17 -0.07
N 0.59 -0.06 -0.48
C -0.57 -0.48 -1.27
O -1.39 -1.39 -0.60
C 0.34 1.05 0.56
O 0.69 2.09 -0.23
P -1.44 1.19 1.17
H 2.33 -0.77 0.42
H 1.75 -1.74 -0.95
H 0.91 -1.83 0.61
H -1.10 0.43 -1.56
H -0.19 -0.98 -2.16
H -2.05 -0.88 -0.11
H 1.01 0.82 1.40
H 1.03 0.97 -0.94
H -1.31 0.43 2.36
H -1.22 2.43 1.79

17
product, 10.5 kcal/mol relative to the reactant
C 1.37 -1.56 -0.31
N 0.61 -0.37 -0.68
C -0.53 -0.68 -1.52
O -1.56 -1.27 -0.76
C 0.35 1.97 1.08
O 0.52 2.95 0.40
P -1.34 1.38 1.57
H 2.20 -1.27 0.34
H 1.78 -2.10 -1.17
H 0.72 -2.23 0.24
H -0.86 0.25 -1.99
H -0.30 -1.41 -2.30
H -1.83 -0.62 -0.10
H 1.20 1.35 1.43
H 1.20 0.29 -1.17
H -0.96 0.82 2.80
H -1.77 2.61 2.09

Changing bonds at start, saddle and product (Å; atoms numbered as listed): N2–C5 1.44, 1.55, 2.95; O6–H15 0.96, 1.37, 3.16; N2–H15 2.40, 1.21, 1.01